Isomers, calculated energies in kJ/mol (gas phase, no zero-point energy; best shapes found; machine-learned potential, ±2 kJ/mol)

isomer,energy
C[C@@]12CC[C@@H](C=N1)CC2,0
CCC1=CN=C(C)CC1,42
CCC1CC=CN=C1C,53
CCC1C=CC(C)=NC1,54
CCC1C=NC(C)=CC1,58
CC[C@]12CN=C(C)[C@H]1C2,80
CC1=N[C@H]2[C@H](C)[C@H]2CC1,82
CC[C@H]1[C@H]2CC(C)=N[C@@H]12,88

isomer,energy
CC[Si](C)(C)C(C)C#N,0
CC1C(=N)CC[Si]1(C)C,16
CC[Si](C)(C)C(C)=C=N,91
CC[Si](C)(C)C1CC1=N,160

isomer,energy
O=C(S)OCCS,0
O=C(S)SCCO,10
OC(=S)OCCS,21
OCCSC(O)=S,27
OC1(S)OCCS1,42

isomer,energy
CCN(C)CN(C=O)SC,0
CSN1CN(C)CCC1O,16
CSNCN(C)CCC=O,66

isomer,energy
O=C(Cl)N[SiH2]C=S,0
SC1OC(Cl)=N[SiH2]1,60
O/C(Cl)=N\[SiH2]C=S,71
O=C[SiH2]/N=C(\S)Cl,106

isomer,energy
COC(=O)CC#N,0
[C-]#[N+]CC(=O)OC,99
COC(=O)C1C=N1,167
C#[N+]/C=C(/[O-])OC,199
CO/C(O)=C1C=N/1,351

isomer,energy
COC1CNCO1,0
C=NCC(O)OC,29
COCNCC=O,33
CO/C=C\NCO,51
CO/C=C/NCO,67

isomer,energy
[C-]#[N+]COC(C)=O,0
CC(=O)OC1C=N1,71
C=C1O[C@@H]2N[C@@H]2O1,113
CC(=O)O[C]C=N,212
CC(=O)ON1C=C1,304

isomer,energy
O=C=C1S[C@H]2CN[C@@H]1C2,0
O=C=CSC1CC=NC1,9
O=CC(=S)C1CC=CN1,16
O=C=C(S)C1C=CCN1,44
OC#CSC1CC=NC1,139

isomer,energy
C/C=C(/CC)C(N)=O,0
CC/C(=C\N)C(C)=O,29
CCC(=C=O)C(C)N,97
CC(N)C1(C=O)CC1,108